Lowest calculated barriers found (electronic energies, gas phase; products apart)

N=c1oocc1Br
1. O=CC1(Br)NC1=O; energy change -34.5 ± 0.5 kcal/mol   barrier 16.6 ± 2.1 kcal/mol  ([3,3] sigmatropic shift)

* * *

CC12CC1=COP2
1. C[C@@]12C[C@]1(C=O)P2; energy change -10.2 ± 0.5 kcal/mol   barrier 22.5 ± 0.5 kcal/mol  ([1,3] shift of a group)
2. C=C1CC=COP1; energy change -38.3 ± 0.5 kcal/mol   barrier 47.5 ± 0.5 kcal/mol

* * *

CSC(C)(F)/C=N/ON
1. CSC(C)(F)/C=N/[NH2+][O-]; energy change +1.9 ± 0.6 kcal/mol   barrier 29.4 ± 2.1 kcal/mol  ([1,2] shift of a group)
2. C/C(F)=C\NON.C=S; energy change +41.6 ± 0.6 kcal/mol   barrier 48.9 ± 0.6 kcal/mol